[1,5] shift of a group, calculated (electronic energies, gas phase; closed-shell steps only)

(barrier, reaction energy; kcal/mol)
C=CC(=C)C(O)=C1CC1>>C=CC1=C(O)C(=C)CC1  39.5 ± 2.0  -40.4 ± 0.4
C/[O+]=C\CC(C)=O>>C/[O+]=C(/C)CC=O  41.5 ± 0.4  -4.1 ± 0.3
BOC1BCC(=C=C=O)C1>>BOC1BOC#CC(=C)C1  48.5 ± 0.8  +9.4 ± 0.7
C/C=C(N)/C=C(/O)OC>>CC(C)/C(N)=C\C(=O)O  49.1 ± 0.7  -40.5 ± 0.6
CC1(C#CC(=O)N=O)CS1>>CC1=C=C=C(N=O)OSC1  55.6 ± 2.1  +34.4 ± 2.1
CC(C)C1=NCCC1=S>>C=N/C(=C1\CS1)C(C)C  62.1 ± 2.1  +34.8 ± 0.6